Loss of ethanol, calculated (electronic energies, gas phase; products apart; closed-shell steps only; from a machine-learned potential)

(reaction energy, barrier; eV)
CCOC(S)CC | CCC=S.CCO | 0.77 ± 0.02 | 1.69 ± 0.02
CCOC(O)C(C)=N | CC(=N)C=O.CCO | 0.69 ± 0.02 | 2.03 ± 0.02
CCOC(C)(N)C1C=C1 | CC(=N)C1C=C1.CCO | 0.74 ± 0.03 | 2.15 ± 0.03
CCONC(O)C(=O)O | CCO.N=C(O)C(=O)O | -1.20 ± 0.03 | 2.54 ± 0.03
CCBCCO | B=CC.CCO | 2.07 ± 0.02 | 2.59 ± 0.02
CCOC(S)CC | C/C=C/S.CCO | 0.81 ± 0.02 | 3.12 ± 0.02
CCCCCOCC | C=CCCC.CCO | 0.73 ± 0.01 | 3.22 ± 0.01